Calculated reaction energies (gas phase, electronic energies; reactants and products apart; closed-shell steps only; machine-learned potential)

OC1=C[C@@H]2CO[C@H]12

| product | reaction energy (kcal/mol) |
|---|---|
| OC1=COCC=C1 | -29.1 ± 0.3 |
| C=C/C=C(/O)C=O | -37.5 ± 0.3 |
| O[C@@]12OC[C@H]3[C@@H]1[C@H]32 | -2.1 ± 0.3 |
| C=O.OC1=CC=C1 | 44.4 ± 0.3 |
| O=CC1C=C(O)C1 | -24.5 ± 0.3 |
| O=C=CC1COC1 | -13.2 ± 0.3 |

---

BN(O)C(/C=C/N)=C(C)C

| product | reaction energy (kcal/mol) |
|---|---|
| BN(O)/C(=C/CN)C(=C)C | 10.1 ± 0.7 |
| B/N=C(\C=C\N)C(=C)C.O | -23.9 ± 0.7 |
| BN=C(/C=C/N)C(=C)C.O | -23.9 ± 0.7 |
| BN(O)[C@@]1(C(=C)C)C[C@H]1N | 12.4 ± 0.7 |
| CC(C)C1=CC(N)[BH-]2[OH+]N21 | 2.6 ± 0.8 |

---

CC(=S)C1CN1.SC1C=CN1

| product | reaction energy (kcal/mol) |
|---|---|
| C=C(S[C@@H]1C[C@H](S)N1)[C@H]1CN1 | -23.0 ± 0.8 |
| C[C@@](S)([C@@H]1C=C(S)N1)[C@@H]1CN1 | -20.8 ± 0.8 |

---

C[C@@H]1CO[C@H](C)C1=N

| product | reaction energy (kcal/mol) |
|---|---|
| C=C(C)C(=N)C(C)O | 5.4 ± 0.6 |
| CC1=C(N)C(C)CO1 | 2.1 ± 0.6 |
| C/C=C(\N)C(C)C=O | 1.9 ± 0.6 |
| CC(=O)C(=N)C(C)C | -4.9 ± 0.6 |
| C/C=C(/N)C(C)C=O | 3.7 ± 0.6 |
| CCCOC(C)C#N | 2.9 ± 0.6 |

---

CSC#CC(C)(C)O

| product | reaction energy (kcal/mol) |
|---|---|
| CSC(O)=C=C(C)C | -0.6 ± 0.6 |
| CC(=C=S)C(C)(C)O | -16.0 ± 0.6 |
| C=C(C)C#CSC.O | 11.6 ± 0.6 |
| C#CSC.CC(C)=O | 12.5 ± 0.6 |
| CS/C=C1/OC1(C)C | 2.3 ± 0.6 |

---

CCC1=NN(N)N1C

| product | reaction energy (kcal/mol) |
|---|---|
| CCC(/N=N/N)=N\C | -27.3 ± 0.6 |

---

CN(O)C1=CSC1

| product | reaction energy (kcal/mol) |
|---|---|
| C=C(C=S)N(C)O | -3.5 ± 0.5 |
| C[N+]([O-])=C1CSC1 | -4.9 ± 0.5 |
| C/N=C(\C=S)CO | -35.6 ± 0.5 |

---

C=C(F)/N=C(/C#CC)C(C)=O

| product | reaction energy (kcal/mol) |
|---|---|
| CC#CC1(C(C)=O)CC(F)=N1 | -2.4 ± 0.8 |
| CC#C[C@@]12N=C(F)C[C@]1(C)O2 | -3.4 ± 0.8 |
| C=C(F)N=C=C=CC.C=C=O | 32.7 ± 0.8 |
| CC#CC1=N[C@@]2(F)CC[C@@H]1O2 | -17.3 ± 0.8 |